Calculated reactions, lowest barriers found (gas phase, electronic energies; products apart; closed-shell steps only; from a machine-learned potential)

reactant: N[C@H]1C=C[C@@H]2CN12
product: NC1=NCC=CC1
reaction energy: -120 ± 2 kJ/mol
barrier: 171 ± 2 kJ/mol

reactant: N[C@H]1C=C[C@@H]2CN12
product: N=C/C=C\C1CN1
reaction energy: 52 ± 2 kJ/mol
barrier: 250 ± 2 kJ/mol

reactant: N[C@H]1C=C[C@@H]2CN12
product: NC1CC=CC=N1
reaction energy: -81 ± 2 kJ/mol
barrier: 271 ± 2 kJ/mol


reactant: C[BH-](C)C(C=[N+](C)C)CO
product: CB(C)C(CO)CN(C)C
reaction energy: -89 ± 3 kJ/mol
barrier: 26 ± 3 kJ/mol


reactant: CC(=O)N/C=C/[C@H]1C[C@@H]1P(C)C
product: C=C(/C=C\CNC(C)=O)P(C)C
reaction energy: -12 ± 4 kJ/mol
barrier: 277 ± 9 kJ/mol

reactant: CC(=O)N/C=C/[C@H]1C[C@@H]1P(C)C
product: C.CP(C)[C@H]1C[C@@H]1/C=C/N=C=O
reaction energy: 65 ± 4 kJ/mol
barrier: 368 ± 4 kJ/mol


reactant: CC(C)/C=C\[C@H]1C[C@H]1[SiH3]
product: CC(C)C/C=C\CC=[SiH2]
reaction energy: 63 ± 3 kJ/mol
barrier: 181 ± 3 kJ/mol

reactant: CC(C)/C=C\[C@H]1C[C@H]1[SiH3]
product: C=CC([SiH3])/C=C\C(C)C
reaction energy: -18 ± 3 kJ/mol
barrier: 205 ± 9 kJ/mol

reactant: CC(C)/C=C\[C@H]1C[C@H]1[SiH3]
product: CC(C)C/C=C/CC=[SiH2]
reaction energy: 58 ± 3 kJ/mol
barrier: 214 ± 3 kJ/mol

reactant: CC(C)/C=C\[C@H]1C[C@H]1[SiH3]
product: CC(C)=C/C=C/C(C)[SiH3]
reaction energy: -49 ± 3 kJ/mol
barrier: 289 ± 3 kJ/mol


reactant: C=CC[C@H]1C[C@@H]1/C=C/OC(C)=O
product: C=CCC(C)C=C=COC(C)=O
reaction energy: 34 ± 2 kJ/mol
barrier: 286 ± 9 kJ/mol


reactant: CC1=C2OP[C@H]1[C@H]2O
product: CC1=CPO/C1=C\O
reaction energy: -400 ± 9 kJ/mol
barrier: 27 ± 9 kJ/mol

reactant: CC1=C2OP[C@H]1[C@H]2O
product: C[C@]12P[C@H]1[C@@H](O)C2=O
reaction energy: -303 ± 9 kJ/mol
barrier: 46 ± 9 kJ/mol

reactant: CC1=C2OP[C@H]1[C@H]2O
product: C[C@H]1C2=[O+][P-][C@H]1[C@H]2O
reaction energy: -93 ± 9 kJ/mol
barrier: 90 ± 9 kJ/mol


reactant: C=C([C@@H](C)OC)[C@H](C)P
product: C/C=C(/C)C(C)P.C=O
reaction energy: 43 ± 3 kJ/mol
barrier: 204 ± 3 kJ/mol

reactant: C=C([C@@H](C)OC)[C@H](C)P
product: C/C=C(\C)C(C)P.C=O
reaction energy: 44 ± 3 kJ/mol
barrier: 213 ± 3 kJ/mol

reactant: C=C([C@@H](C)OC)[C@H](C)P
product: CO[C@H](C)[C@]1(C)P[C@H]1C
reaction energy: -20 ± 3 kJ/mol
barrier: 255 ± 9 kJ/mol

reactant: C=C([C@@H](C)OC)[C@H](C)P
product: C=CC(=C)C(C)P.CO
reaction energy: 70 ± 3 kJ/mol
barrier: 297 ± 3 kJ/mol


reactant: C=N[C@H](Cl)S[C@H](C)CO
product: C[C@@H]1COCN[C@H](Cl)S1
reaction energy: -39 ± 3 kJ/mol
barrier: 201 ± 3 kJ/mol

reactant: C=N[C@H](Cl)S[C@H](C)CO
product: C/C=C/O.C=NC(S)Cl
reaction energy: 86 ± 3 kJ/mol
barrier: 316 ± 3 kJ/mol

reactant: C=N[C@H](Cl)S[C@H](C)CO
product: C[C@H]1S[C@@H](Cl)NC[C@H]1O
reaction energy: -92 ± 3 kJ/mol
barrier: 360 ± 3 kJ/mol

reactant: C=N[C@H](Cl)S[C@H](C)CO
product: CC/N=C/Cl.OCC=S
reaction energy: 68 ± 3 kJ/mol
barrier: 383 ± 3 kJ/mol


reactant: O=C(NC#CBr)C1(Br)CO1
product: Brc1[c-][nH+]c(C2(Br)CO2)o1
reaction energy: 69 ± 3 kJ/mol
barrier: 103 ± 3 kJ/mol

reactant: O=C(NC#CBr)C1(Br)CO1
product: O=C(CBr)C(=O)NC#CBr
reaction energy: -107 ± 3 kJ/mol
barrier: 164 ± 3 kJ/mol

reactant: O=C(NC#CBr)C1(Br)CO1
product: O/C(=N/C#CBr)C1(Br)CO1
reaction energy: 38 ± 3 kJ/mol
barrier: 193 ± 3 kJ/mol

reactant: O=C(NC#CBr)C1(Br)CO1
product: O=C(N=C=CBr)C1(Br)CO1
reaction energy: -24 ± 3 kJ/mol
barrier: 323 ± 3 kJ/mol


reactant: CC(=O)[C@H]1C[C@H]1/C=C\CN
product: C=C/C=C1\CC1C(C)=O.N
reaction energy: 87 ± 3 kJ/mol
barrier: 251 ± 3 kJ/mol

reactant: CC(=O)[C@H]1C[C@H]1/C=C\CN
product: CC(=O)CC/C=C/C=C\N
reaction energy: -58 ± 3 kJ/mol
barrier: 267 ± 3 kJ/mol

reactant: CC(=O)[C@H]1C[C@H]1/C=C\CN
product: CC(=O)C(C)/C=C/C=C\N
reaction energy: -61 ± 3 kJ/mol
barrier: 287 ± 3 kJ/mol

reactant: CC(=O)[C@H]1C[C@H]1/C=C\CN
product: CC(=O)[C@H]1C[C@H]1C[C@@H]1CN1
reaction energy: 41 ± 3 kJ/mol
barrier: 339 ± 3 kJ/mol

reactant: CC(=O)[C@H]1C[C@H]1/C=C\CN
product: C=C=O.NC/C=C\C1CC1
reaction energy: 138 ± 3 kJ/mol
barrier: 364 ± 3 kJ/mol


reactant: C(=C\C1CC1)/c1ccccc1
product: C1=CC2=C[C@H](C3CC3)[C@H]2C=C1
reaction energy: 190 ± 2 kJ/mol
barrier: 249 ± 2 kJ/mol

reactant: C(=C\C1CC1)/c1ccccc1
product: C=C(C)/C=C/c1ccccc1
reaction energy: -50 ± 2 kJ/mol
barrier: 300 ± 9 kJ/mol

reactant: C(=C\C1CC1)/c1ccccc1
product: C1=CC/C(=C\[C@H]2[C@@H]3C[C@H]23)C=C1
reaction energy: 208 ± 2 kJ/mol
barrier: 385 ± 2 kJ/mol


reactant: C=CC[C@H]1C[C@H]1/C=C/N(C)C
product: C=CC.CN(C)/C=C/C1C=C1
reaction energy: 203 ± 3 kJ/mol
barrier: 304 ± 3 kJ/mol

reactant: C=CC[C@H]1C[C@H]1/C=C/N(C)C
product: C=C1C[C@H]2C[C@H]2[C@@H]1CN(C)C
reaction energy: -64 ± 3 kJ/mol
barrier: 430 ± 4 kJ/mol